Computed reactions and their energies (electronic energies, gas phase; relative to separate molecules; products in contact; closed-shell steps only; machine-learned potential)

Reactant: C=COC.COC1CS1
Product: CO[C@H]1CC[C@@H](OC)S1
Reaction energy: -168 ± 3 kJ/mol

Reactant: C=COC.OB(O)C1CS1
Product: CO[C@@H](C)OB(O)[C@H]1CS1
Reaction energy: -68 ± 3 kJ/mol

Reactant: C=COC.OB(O)C1CS1
Product: CO[C@@H]1C[C@@H](B(O)O)CS1
Reaction energy: -148 ± 3 kJ/mol

Reactant: C=COC.OB(O)C1CS1
Product: COCCOB(O)C1CS1
Reaction energy: -32 ± 3 kJ/mol

Reactant: C=COC.CC1CS1
Product: C/C=[O+]/C.C=CC[S-]
Reaction energy: 226 ± 9 kJ/mol

Reactant: C=COC.CC1CS1
Product: COCCC1(C)CS1
Reaction energy: -94 ± 2 kJ/mol